Partners for COCOCN: lowest computed barriers found (electronic energies, gas phase; reactants and products apart; closed-shell steps only)

ozone: COCOC(N)OOO, barrier 21.7 ± 2.1 kcal/mol, ΔE -52.8 ± 0.6 kcal/mol
ethanol: CCOC.NCOCO, barrier 75.7 ± 0.7 kcal/mol, ΔE -0.9 ± 0.6 kcal/mol
hydrogen cyanide: COCOCNC=N, barrier 60.2 ± 0.6 kcal/mol, ΔE -12.3 ± 0.6 kcal/mol
methylenetrimethylphosphorane: CCP(C)(C)(C)OCOCN, barrier 63.2 ± 0.8 kcal/mol, ΔE -25.0 ± 0.8 kcal/mol